Calculated reaction energies (electronic energies, gas phase; products apart; closed-shell steps only; ±0.02 eV)

reactant: CN(C=O)CCF
product: C=CN(C)C=O.F
reaction energy: 0.36 eV

reactant: CN(C=O)CCF
product: C/N=C/O.C=CF
reaction energy: 1.40 eV

reactant: CN(C=O)CCF
product: C/N=C/OCCF
reaction energy: 0.79 eV

reactant: CN(C=O)CCF
product: CO/C=N/CCF
reaction energy: 0.76 eV

reactant: CN(C=O)CCF
product: CN1CCOC1F
reaction energy: 0.30 eV

reactant: CN(C=O)CCF
product: C/N=C\O.C=CF
reaction energy: 1.56 eV

reactant: CN(C=O)CCF
product: CN1CCC1=O.F
reaction energy: 0.36 eV

reactant: CN(C=O)CCF
product: C=NCCF.C=O
reaction energy: 1.87 eV

reactant: CN(C=O)CCF
product: C=CF.CNC=O
reaction energy: 0.90 eV

reactant: CN(C=O)CCF
product: CC(F)N(C)C=O
reaction energy: -0.30 eV